Computed reactions, easiest found (gas phase, no zero-point energy; reactants and products apart; from a machine-learned potential, ±0.7 kcal/mol)

reaction, reaction energy, barrier (kcal/mol)
CO.C[Si](C)(C)CN=C=O -> CO/C(O)=N/C[Si](C)(C)C | -8 | 37
CO.C[Si](C)(C)CN=C=O -> CN=C=O.CO[Si](C)(C)C | -27 | 48